Computed activation energies (electronic energies, gas phase; relative to separate molecules; closed-shell steps only; ±3 kJ/mol)

Reactions of CC(N)(C=O)C(O)(O)NC[SiH3]

| product | barrier (kJ/mol) |
|---|---|
| CC(N)(C=O)C(=O)O.NC[SiH3] | 142 |
| CC(N)(C=O)C(=O)NC[SiH3].O | 151 |
| C[C@@]1(C(O)(O)NC[SiH3])N[C@H]1O | 267 |

---

Reactions of N#CN1NN=C1N.O=NC1OC1=O

| product | barrier (kJ/mol) |
|---|---|
| N#CN1NNC1(N)O/N=C1/OC1=O | 110 |

---

Reactions of C/C=C(\C)C(C)(N)SCO

| product | barrier (kJ/mol) |
|---|---|
| C/C=C(\C)C(C)(N)S.C=O | 231 |
| C[C@@H]1OCS[C@](C)(N)[C@H]1C | 282 |

---

Reactions of CCC(C)(CO)SCCN

| product | barrier (kJ/mol) |
|---|---|
| C=O.CCC(C)SCCN | 388 |

---

Reactions of C=COCCl.CCNOO

| product | barrier (kJ/mol) |
|---|---|
| CCNOOC(C)OCCl | 173 |

---

Reactions of CC/C(NCS)=C(/C)O

| product | barrier (kJ/mol) |
|---|---|
| CC/C([NH2+]C[S-])=C(/C)O | 138 |
| CC/C(=[NH+]\C[S-])C(C)O | 146 |
| CCC(NCS)C(C)=O | 275 |
| C.C=C(NCS)C(C)=O | 277 |